Calculated relative energies of isomers, kJ/mol (electronic energies, gas phase; best shapes found)

C[C@@H]1CC[C@](C)(F)[C@H]1C < C[C@H]1[C@H](C)[C@@H](C)C[C@H]1F < C=C[C@@H](C)[C@H](C)[C@@H](C)F
0, 8 ± 3, 88 ± 3

---

COC(=O)C=O < O=C1OCC1O < O=C=C(O)CO < OC1=C(O)OC1
0, 18 ± 1, 112 ± 1, 165 ± 1